Calculated relative energies of isomers, kcal/mol (electronic energies, gas phase; best shapes found; machine-learned potential, ±0.5 kcal/mol)

isomer,energy
C=NC(C)(C)CO,0
CNC/C(C)=C\O,1
CN1CCC1(C)O,3
C/N=C\C(C)CO,4
C=C(CO)CNC,8
CN1CC1(C)CO,15
C=[N+](C)[C-](C)CO,36
C[C-]1COC[NH+]1C,59

isomer,energy
CC1=C[BH-](F)C(Cl)=[N+](C)C1,0
CC1=CBC(F)(Cl)N(C)C1,26
CN1C[C@@]2(C)CB2[C@@]1(F)Cl,59

isomer,energy
CCC(=O)/[O+]=C(/C)O,0
CC(=O)C/[O+]=C(/C)O,7
C=C(O)OCC(C)=[OH+],38

isomer,energy
OCCC1NC=NS1,0
NSC1CCOC=N1,4
C1C[C@@H]2N[C@@H](NS2)O1,4
NC1CCOC=NS1,8
SNC1N=CCCO1,13
N=COCCC=S=N,33